Calculated start, saddle point and product (electronic energies, gas phase; machine-learned potential, ±0.5 kcal/mol)

C[C@]12N=C1[C@@H]2Cl → [C-]#[N+]/C(C)=C\Cl

Reactant (Å):
C -0.32 1.24 -0.54
C -0.17 0.06 0.36
N -1.30 -0.73 0.71
C -0.65 -1.57 -0.05
C 0.82 -0.96 0.17
Cl 1.56 -1.77 1.54
H 0.55 1.89 -0.48
H -1.21 1.80 -0.26
H -0.44 0.91 -1.58
H 1.53 -0.89 -0.65

Transition state (Å), 1 kcal/mol above it:
C -0.34 1.17 -0.48
C -0.22 -0.03 0.39
N -1.38 -0.82 0.67
C -0.74 -1.64 -0.08
C 0.84 -0.94 0.31
Cl 1.38 -1.91 1.66
H 0.50 1.85 -0.32
H -1.27 1.68 -0.27
H -0.35 0.87 -1.53
H 1.64 -0.78 -0.40

Product (Å), at -56 kcal/mol:
C -0.33 0.97 -0.73
C -0.02 -0.25 0.08
N -0.95 -1.26 0.03
C -1.76 -2.11 -0.04
C 1.09 -0.38 0.81
Cl 1.46 -1.77 1.73
H 0.47 1.69 -0.65
H -1.26 1.43 -0.37
H -0.47 0.71 -1.77
H 1.83 0.41 0.85

Changing bonds at start, saddle and product (Å; atoms numbered as listed): C2–C4 1.75, 1.76, 2.55; C4–C5 1.61, 1.77, 3.44